Easiest reactions found, calculated (electronic energies, gas phase; relative to the pair in contact; products in contact; closed-shell steps only)

reaction, barrier, reaction energy (kcal/mol)
C=C/C=C/C.C[O-] >> C=C[CH-]C=C.CO  1.7 ± 0.3  -8.8 ± 0.3
C=C/C=C/C.C[O-] >> C=C/[C-]=C/C.CO  8.1 ± 0.3  7.2 ± 0.3
C=C/C=C/C.C[O-] >> C=[C-]/C=C/C.CO  9.9 ± 0.3  9.3 ± 0.3
C/C=C\[N+](=O)[O-].[Cl-] >> C/C=C/Cl.O=N[O-]  48.1 ± 0.5  13.1 ± 0.5
C=C/C=C/CO.[Cl-] >> C=C/C=C/CCl.[OH-]  58.8 ± 0.5  49.0 ± 0.5
C=C/C=C/CO.[Cl-] >> C=C=CC=C.O.[Cl-]  87.7 ± 0.5  16.0 ± 0.5
C=C/C=C/CCl.CC(=O)[O-] >> C=C/C=C/COC(C)=O.[Cl-]  13.3 ± 0.7  -9.7 ± 0.7
C=C/C=C/CCl.CC(=O)[O-] >> C=C/C=C\COC(C)=O.[Cl-]  21.7 ± 0.7  -8.6 ± 0.7
C=C/C=C/CCl.CC(=O)[O-] >> C=CC(C=C)OC(C)=O.[Cl-]  23.7 ± 0.7  -6.8 ± 0.7
C=C/C=C/CC.[OH3+] >> C[CH+]/C=C/CC.O  0.2 ± 0.3  -16.5 ± 0.3
C=C/C=C/COC.C[O-] >> C=C/[C-]=C/COC.CO  6.7 ± 0.4  6.3 ± 0.4
C=C/C=C/COC.C[O-] >> C=C/C=[C-]/COC.CO  7.4 ± 0.4  6.8 ± 0.4